Calculated reactions (electronic energies, gas phase; machine-learned potential, ±3 kJ/mol)

reactant: C/N=N/C(=O)OC1=CC1
product: CN(N=C=O)C1CC1=O
barrier: 148 kJ/mol

reactant: C/N=N/C(=O)OC1=CC1
product: CN1NC(=O)OC12C=C2
barrier: 261 kJ/mol

reactant: C/N=N/C(=O)OC1=CC1
product: C=NNC(=O)OC1=CC1
barrier: 276 kJ/mol

reactant: C/N=N/C(=O)OC1=CC1
product: C/N=N/C=O.O=C1C=C1
barrier: 290 kJ/mol

reactant: C/N=N/C(=O)OC1=CC1
product: C=C=COC(=O)/N=N/C
barrier: 291 kJ/mol

reactant: CC1=C=NNC(=C=N)O1
product: CC1(C#N)OC(=N)C1=N
barrier: 28 kJ/mol